Loss of nitrogen: 4 computed examples (gas phase, no zero-point energy; products apart; machine-learned potential, ±2 kJ/mol)

(barrier, reaction energy; kJ/mol)
CCC(=S)C(N)N=N → CC/C(S)=C/N.N#N: 32, -226
C/N=C(/C=C/CS)N=N → CN=C=CCCS.N#N: 101, -187
BC[C@@]1(C)N[C@H]1N=N → BCC1(C)[CH-][NH2+]1.N#N: 115, 0
C=C1NN=NN1CF → N#N.N=C1CN1CF: 156, -117